Calculated reactions and barriers (gas phase, electronic energies; products apart; ±0.6 kcal/mol)

CC(N)C=[C:2]=NCO[NH:1]C>>CC(N)/C=[C:2]1\[N-]CO[NH+:1]1C
formed N1–C2
Ea = 16 kcal/mol, reaction energy +13 kcal/mol

CNOC[N:1]=C=[CH:2][CH:3](C)[NH2:4]>>CNOC[NH:1]C#[CH:2].C[CH:3]=[NH:4]
broken C2–C3, N4–H5; formed N1–H5
Ea = 71 kcal/mol, reaction energy +31 kcal/mol

CNOCN=[C:1]=[CH:2]C(C)[NH2:3]>>CNOC/N=[C:1]1/[CH2:2]C(C)[NH:3]1
broken N3–H4; formed C1–N3, C2–H4
Ea = 78 kcal/mol, reaction energy -13 kcal/mol


NC(N=[CH2:1])=[C:2]=C=O>>NC1=N[CH2:1][C:2]1=C=O
formed C1–C2
Ea = 31 kcal/mol, reaction energy 0 kcal/mol

C=[N:1]C(=C=C=O)[NH2:2]>>C=[NH+:1]C(C#C[O-])=[NH:2]
broken N2–H3; formed N1–H3
Ea = 44 kcal/mol, reaction energy +25 kcal/mol

C=NC([NH2:1])=[C:2]=C=O>>C=NC(=[NH:1])[CH:2]=C=O
broken N1–H3; formed C2–H3
Ea = 44 kcal/mol, reaction energy -7 kcal/mol

N[C:2](N=[CH2:1])=[C:3]=C=O>>N[C:2]1([CH:3]=C=O)N=[CH:1]1
broken C1–H4; formed C1–C2, C3–H4
Ea = 52 kcal/mol, reaction energy +20 kcal/mol

O=C=C=C(N=[CH2:1])[NH2:2]>>[O-]C#CC1=N[CH2:1][NH2+:2]1
formed C1–N2
Ea = 52 kcal/mol, reaction energy +36 kcal/mol

N[C:3](=C=[C:4]=O)[N:2]=[CH2:1]>>N[C:3]#C[CH:4]=O.[CH:1]#[N:2]
broken C1–H5, N2–C3; formed C4–H5
Ea = 54 kcal/mol, reaction energy +23 kcal/mol


F[C:2]1=N[CH2:3][N:4]2C(=[CH2:1])C2C1>>F[C@@:2]1(N=[CH2:3])C[C@H]2C(=[N:4]2)[CH2:1]1
broken C3–N4; formed C1–C2
Ea = 46 kcal/mol, reaction energy +21 kcal/mol

C=[C:1]1[CH:2]2CC(F)=NC[N:3]12>>C=[CH:1][C:2]1=[N:3]CN=C(F)C1
broken C1–N3, C2–H4; formed C1–H4
Ea = 65 kcal/mol, reaction energy -31 kcal/mol

FC1=N[CH2:3][N:4]2C(=[CH2:1])C2[CH2:2]1>>F/C(N=[CH2:3])=[CH:2]/C1C([CH3:1])=[N:4]1
broken C2–H5, C3–N4; formed C1–H5
Ea = 70 kcal/mol, reaction energy +14 kcal/mol

FC1=[N:4]CN2C(=[CH2:1])[CH:2]2[CH2:3]1>>FC(=[CH2:3])[N:4]1CN2C(=[CH:2]2)[CH2:1]1
broken C2–C3; formed C1–N4
Ea = 75 kcal/mol, reaction energy +61 kcal/mol

FC1=NC[N:3]2C(C1)[C:2]2=[CH2:1]>>FC1=NC[NH:3]C([C:2]#[CH:1])C1
broken C1–H4, C2–N3; formed N3–H4
Ea = 85 kcal/mol, reaction energy -4 kcal/mol

C=[C:1]1N2CN=C(F)[CH2:3][CH:2]21>>C=[CH:1]N1CN=C(F)[CH:3]=[CH:2]1
broken C1–C2, C3–H4; formed C1–H4
Ea = 86 kcal/mol, reaction energy -24 kcal/mol


CCC[N:3]([O:2]C=[CH2:1])[NH:4]Cl>>C([CH3:1])=[O:2].CCC/[N:3]=[N:4]\Cl
broken O2–N3, N4–H5; formed C1–H5
Ea = 11 kcal/mol, reaction energy -39 kcal/mol

CCC[N:3]([O:2]C=[CH2:1])[NH:4]Cl>>C([CH3:1])=[O:2].CCC/[N:3]=[N:4]/Cl
broken O2–N3, N4–H5; formed C1–H5
Ea = 17 kcal/mol, reaction energy -33 kcal/mol